Loss of carbon monoxide: 6 computed examples (gas phase, no zero-point energy; products apart; closed-shell steps only; ±0.5 kcal/mol)

(barrier, reaction energy; kcal/mol)
- O=C(Br)C1=CCN1 → BrC1=CCN1.[C-]#[O+]: 61, 12
- O=CC=C=NOCl → C=C=NOCl.[C-]#[O+]: 68, -1
- O=C(F)C1CN=C1CO → OCC1=NCC1F.[C-]#[O+]: 92, 20
- CCCOCC(=O)C(=O)O → CCCOCC(=O)O.[C-]#[O+]: 56, -2
- O=C/C=C/C1CC1 → C=CC1CC1.[C-]#[O+]: 92, 4
- O=CC(=O)C1=CN1 → N=CC#CO.[C-]#[O+]: 59, -26